Computed reactions and their energies (gas phase, electronic energies; reactants and products apart; ±2 kJ/mol)

O/[CH:1]=C/C#[N:2].[CH2:3]=[PH:4] → O[CH:1]1C=C=[N:2][PH:4][CH2:3]1 ([4+2] cycloaddition): formed C1–C3, N2–P4; ΔE = +2 kJ/mol

OCC/[CH:1]=[CH:2]/O.[PH3:3] → OCC[CH2:1][CH:2](O)[PH2:3] (addition): broken P3–H4; formed C1–H4, C2–P3; ΔE = -88 kJ/mol

OCC/[CH:1]=[CH:2]/O.[PH3:3] → OCC[CH:1]([CH2:2]O)[PH2:3] (addition): broken P3–H4; formed C1–P3, C2–H4; ΔE = -89 kJ/mol

O/C=C/CC[OH:1].[PH3:2] → O/C=C/CC[O:1][PH2:2].[H:3][H:4] (exchange): broken O1–H3, P2–H4; formed O1–P2, H3–H4; ΔE = +28 kJ/mol

OCC/C=C/[OH:1].[PH3:2] → OCC/C=C/[O:1][PH2:2].[H:3][H:4] (exchange): broken O1–H3, P2–H4; formed O1–P2, H3–H4; ΔE = +37 kJ/mol

OCC/[CH:1]=C/[OH:2].[PH3:3] → OCC[CH:1]([CH-][OH2+:2])[PH2:3] (addition): broken P3–H4; formed C1–P3, O2–H4; ΔE = +237 kJ/mol

O/[CH:2]=[CH:1]/C(F)(F)F.[PH3:3] → O[CH:2]([CH2:1]C(F)(F)F)[PH2:3] (addition): broken P3–H4; formed C1–H4, C2–P3; ΔE = -87 kJ/mol

O/[CH:2]=[CH:1]/C(F)(F)F.[PH3:3] → O[CH2:2][CH:1](C(F)(F)F)[PH2:3] (addition): broken P3–H4; formed C1–P3, C2–H4; ΔE = -89 kJ/mol

FC(F)(F)/C=C/[OH:1].[PH3:2] → FC(F)(F)/C=C/[O:1][PH2:2].[H:3][H:4] (exchange): broken O1–H3, P2–H4; formed O1–P2, H3–H4; ΔE = +35 kJ/mol